Reactions found by calculation (electronic energies, gas phase; reactants and products apart; closed-shell steps only; from a machine-learned potential, ±0.5 kcal/mol)

CC(=O)[CH2:3]/C=C\[CH2:1][OH:2] → CC(=O)/[CH:3]=C/C=[CH2:1].[OH2:2] (loss of water): broken C1–O2, C3–H4; formed O2–H4; barrier 56 kcal/mol, ΔE 6 kcal/mol

CC1(C23N=S2N3)[CH2:1][S:2]1.NC(S)S[BH2:3] → CC(C12N=S1N2)([CH3:1])[S:2][BH:3]SC(N)S (two become one): broken C1–S2, B3–H4; formed C1–H4, S2–B3; barrier 41 kcal/mol, ΔE -45 kcal/mol

CC[C:1]1=C[N:2]1[F:3] → CC[C:1]1([F:3])C=[N:2]1 ([1,3] shift of a group): broken N2–F3; formed C1–F3; barrier 8 kcal/mol, ΔE -57 kcal/mol

CCC1=[CH:1][N:2]1[F:3] → CCC1=[N:2][CH:1]1[F:3] ([1,3] shift of a group): broken N2–F3; formed C1–F3; barrier 10 kcal/mol, ΔE -60 kcal/mol